Isomers by computed energy, kJ/mol (gas phase, electronic energies; best shapes found; ±3 kJ/mol)

isomer,energy
C[C@H]1CNC(=O)[C@@H](O)N1,0
CC(N)CNC(=O)C=O,29
C[C@H]1CN=C(O)[C@@H](O)N1,52
C=C(C)NC(O)C(=N)O,79
CC1CNC(O)=C(O)N1,96
C[C@H]1CN[C@@]2(O)O[C@H]2N1,127
C[C@H]1[CH-]NC(=O)[C@@H](O)[NH2+]1,272

isomer,energy
CC(C)(C)C1=NNCC1,0
CC(C)(C)C1CCN=N1,15
C/C=C(\N=N)C(C)(C)C,98
C=CC(N=N)C(C)(C)C,106
CC(C)(C)[C-]1CCN=[NH+]1,111
C=[NH+][N-]C(=C)C(C)(C)C,162
CC(C)(C)C1=CC[NH2+][N-]1,170